Loss of hydrogen chloride, calculated reaction energy and barrier (electronic energies, gas phase; products apart; closed-shell steps only)

reaction energy, barrier in kJ/mol
CON1CC(Cl)C1=O>>CON1C=CC1=O.Cl  109 ± 2  327 ± 2
FC[C@H](Cl)[C@@H]1CN1>>Cl.F/C=C/C1CN1  75 ± 2  261 ± 2
C=C(Cl)C(C)(C)S>>C=C1SC1(C)C.Cl  78 ± 2  258 ± 2
C[C@H](CO)[C@@](N)(O)Cl>>CC(CO)C(N)=O.Cl  -24 ± 2  23 ± 2
NC1=C(CCl)NO1>>C=C1NOC1=N.Cl  23 ± 2  80 ± 2
CC(F)(S)C(C)(C)Cl>>C=C(C)C(C)(F)S.Cl  78 ± 2  214 ± 2
OC1=NS[C@H](F)[C@@H](Cl)C1>>Cl.OC1=NSC(F)=CC1  62 ± 3  281 ± 3
CCC1(Cl)CNN1>>CCC1=NNC1.Cl  46 ± 2  111 ± 2
N#CC(N)CCCl>>C=CC(N)C#N.Cl  84 ± 2  265 ± 2
C=C(N)C(Cl)Cl>>C=C1NC1Cl.Cl  170 ± 2  296 ± 9